Calculated reactions and barriers (gas phase, electronic energies; reactants and products apart; closed-shell steps only)

reactant: CC1([SiH3])C[CH2:3]/C1=N\[O:2][CH3:1]
product: CC1([SiH3])C[CH:3]=C1N=[O:2].[CH4:1]
bonds: broken C1-O2, C3-H4; formed C1-H4
barrier: 83.3 ± 2.1 kcal/mol
reaction energy: 29.2 ± 2.1 kcal/mol

reactant: C1[C@H]2OC[C@:2]([NH2:1])([F:3])[C@@H]12
product: C1[C@H]2OC[C:2](=[NH:1])[C@@H]12.[FH:3]
bonds: broken N1-H4, C2-F3; formed F3-H4
barrier: 43.2 ± 0.6 kcal/mol
reaction energy: 14.5 ± 0.6 kcal/mol

reactant: F[C@@:2]1([NH2:1])CO[C@@H]2C[C@@H:3]21
product: F[C:2](COC1C[CH2:3]1)=[NH:1]
bonds: broken N1-H4, C2-C3; formed C3-H4
barrier: 96.4 ± 0.6 kcal/mol
reaction energy: 11.4 ± 0.6 kcal/mol

reactant: CC(CC[CH2:3][CH:2]=[CH2:1])ON
product: CC(CC[CH:3]1[CH2:1][CH2:2]1)ON
bonds: broken C3-H4; formed C1-C3, C2-H4
barrier: 76.4 ± 2.1 kcal/mol
reaction energy: 5.6 ± 0.6 kcal/mol

reactant: C[C:2](N)(C#[CH:1])[CH2:3][CH3:4]
product: C[C:2](N)=C=[CH2:1].[CH2:3]=[CH2:4]
bonds: broken C2-C3, C4-H5; formed C1-H5
barrier: 58.6 ± 0.5 kcal/mol
reaction energy: 24.3 ± 0.5 kcal/mol

reactant: C#[C:1][C:2](C)(CC)[NH2:3]
product: C#[CH:1].CC[C:2](C)=[NH:3]
bonds: broken C1-C2, N3-H4; formed C1-H4
barrier: 67.6 ± 0.5 kcal/mol
reaction energy: 19.2 ± 0.5 kcal/mol

reactant: C#C[C:1](C)([NH2:2])[CH2:3]C
product: C#C/[C:1](C)=[CH:3]\C.[NH3:2]
bonds: broken C1-N2, C3-H4; formed N2-H4
barrier: 75.6 ± 0.5 kcal/mol
reaction energy: 11.6 ± 0.5 kcal/mol

reactant: CCC(C)([C:2]#[CH:1])[NH2:3]
product: CCC1(C)[C:2](=[CH2:1])[NH:3]1
bonds: broken N3-H4; formed C1-H4, C2-N3
barrier: 89.9 ± 0.5 kcal/mol
reaction energy: 4.4 ± 0.5 kcal/mol

reactant: CC[C@@H]1O[C@@H:3]([CH3:4])[S:2]C1=[CH2:1]
product: CCC(O[CH:3]=[CH2:4])C([CH3:1])=[S:2]
bonds: broken S2-C3, C4-H5; formed C1-H5
barrier: 59.6 ± 0.6 kcal/mol
reaction energy: 16.6 ± 0.6 kcal/mol

reactant: C=[C:1]1[C@H](CC)O[C@@H:3](C)[S:2]1
product: C=[CH:1]C(CC)O[C:3](C)=[S:2]
bonds: broken C1-S2, C3-H4; formed C1-H4
barrier: 77.7 ± 0.6 kcal/mol
reaction energy: 4.8 ± 0.7 kcal/mol

reactant: CN1OC=C1S[CH3:3].NCCO[CH:2]=[CH2:1]
product: CN1OC=C1S[CH2:3][CH2:1][CH2:2]OCCN
bonds: broken C3-H4; formed C1-C3, C2-H4
barrier: 97.0 ± 0.9 kcal/mol
reaction energy: -18.1 ± 0.9 kcal/mol

reactant: CCC[C@@](C)(Cl)C[C@H:1]([OH:2])[Cl:3]
product: CCCC(C)(Cl)C[CH:1]=[O:2].[ClH:3]
bonds: broken C1-Cl3, O2-H4; formed Cl3-H4
barrier: 35.4 ± 0.7 kcal/mol
reaction energy: 12.1 ± 0.7 kcal/mol

reactant: CCC[C@@](C)(Cl)[CH2:1][C@H:2](O)[Cl:3]
product: CCCC(C)(Cl)/[CH:1]=[CH:2]/O.[ClH:3]
bonds: broken C1-H4, C2-Cl3; formed Cl3-H4
barrier: 45.5 ± 0.7 kcal/mol
reaction energy: 19.2 ± 0.7 kcal/mol

reactant: CC[CH2:1][C@:2](C)(C[C@H](O)Cl)[Cl:3]
product: CC/[CH:1]=[C:2](/C)CC(O)Cl.[ClH:3]
bonds: broken C1-H4, C2-Cl3; formed Cl3-H4
barrier: 47.9 ± 0.7 kcal/mol
reaction energy: 18.0 ± 0.7 kcal/mol

reactant: CCC[C@@:1](C[C@H](O)Cl)([CH3:2])[Cl:3]
product: CCC[C:1](CC(O)Cl)=[CH2:2].[ClH:3]
bonds: broken C1-Cl3, C2-H4; formed Cl3-H4
barrier: 50.2 ± 0.7 kcal/mol
reaction energy: 19.3 ± 0.7 kcal/mol

reactant: CCC[C@@](C)(Cl)[CH2:1][C@@H:2](Cl)[OH:3]
product: CCCC(C)(Cl)[CH3:1].Cl[CH:2]=[O:3]
bonds: broken C1-C2, O3-H4; formed C1-H4
barrier: 90.9 ± 0.7 kcal/mol
reaction energy: 10.3 ± 0.7 kcal/mol

reactant: O=CN/C(=N/[OH:1])[C:2]1=C[NH:3]1
product: O=CNC(N=[O:1])=[C:2]=C[NH2:3]
bonds: broken O1-H4, C2-N3; formed N3-H4
barrier: 18.2 ± 2.1 kcal/mol
reaction energy: -29.2 ± 0.6 kcal/mol

reactant: O=CN/C(=N/[OH:1])C1=[CH:2]N1
product: O=CN/C(N=[O:1])=C1\N[CH2:2]1
bonds: broken O1-H3; formed C2-H3
barrier: 31.4 ± 0.6 kcal/mol
reaction energy: -24.7 ± 0.6 kcal/mol

reactant: O/N=C(/N[CH:2]=[O:1])C1=[CH:3][NH:4]1
product: O/N=C1/N[CH2:2][O:1][CH:3]2C1=[N:4]2
bonds: broken N4-H5; formed O1-C3, C2-H5
barrier: 38.4 ± 0.7 kcal/mol
reaction energy: -8.7 ± 0.6 kcal/mol

reactant: O/N=C(\C1=CN1)[NH:2]C=[O:1]
product: O/N=C(C1=CN1)/[N:2]=C/[OH:1]
bonds: broken N2-H3; formed O1-H3
barrier: 44.2 ± 0.7 kcal/mol
reaction energy: 6.7 ± 0.6 kcal/mol